Calculated reactions, lowest barriers found (gas phase, electronic energies; reactants and products apart; closed-shell steps only; ±2 kJ/mol)

Start: CC1=CC(F)C(F)=N1

| product | barrier (kJ/mol) | reaction energy (kJ/mol) | kind |
|---|---|---|---|
| CC1=NC(F)C(F)=C1 | 155 | 0 | [1,5] hydrogen shift |
| CC1=NC(F)(F)C=C1 | 160 | -43 | [1,5] shift of a group |
| CC1=NC(F)=C(F)C1 | 160 | 7 | [1,5] hydrogen shift |

Start: FC1C=NCON1

| product | barrier (kJ/mol) | reaction energy (kJ/mol) | kind |
|---|---|---|---|
| C1=NCON=C1.F | 200 | 21 | loss of hydrogen fluoride |
| C=NCC(F)N=O | 269 | 90 |  |
| FC1C=N[CH-]O[NH2+]1 | 295 | 254 | hydrogen shift |
| NC1(F)C=NCO1 | 303 | -193 |  |

Start: C1CS[SiH2]1.C=C/C=C(/O)F

| product | barrier (kJ/mol) | reaction energy (kJ/mol) | kind |
|---|---|---|---|
| O[C@@H](F)/C=C\C[Si@H]1CCS1 | 118 | -132 | addition |
| C=C/C=C(\F)O[SiH2]SCC | 135 | -184 |  |
| C/C=C\[C@@](O)(F)[Si@@H]1CCS1 | 149 | -107 | addition |
| C/C=C\[C@@](O)(F)[Si@H]1CCS1 | 151 | -110 | addition |
| OC1(F)/C=C\CSCC[SiH2]1 | 169 | -48 |  |
| C/C=C/[C@@](O)(F)[Si@H]1CCS1 | 203 | -121 | addition |